Calculated relative energies of isomers, kcal/mol (electronic energies, gas phase; best shapes found; machine-learned potential, ±0.3 kcal/mol)

C/C(O)=C1/CC1=O  0.0
C=C=C1OC1(C)O  17.1
CC1(O)OC2=C1C2  69.0